Calculated reaction energies (gas phase, electronic energies; products apart; closed-shell steps only; ±2 kJ/mol)

**C=C/N=C(\C)ONC**
* C=CNC(C)=O.C=N, ΔE = -134 kJ/mol


**CN/N=C1\C=CCN1C**
* CN[N-]C1=CCC=[N+]1C, ΔE = +152 kJ/mol
* C/N=N/C1=CCCN1C, ΔE = +36 kJ/mol


**N/N=C/CCC#CC#CF**
* N.N#CCCC#CC#CF, ΔE = -81 kJ/mol


**F/C(S)=C1/CCS1**
* F.S=C=C1CCS1, ΔE = +64 kJ/mol
* FC(=S)C1=CCS1.[H][H], ΔE = +114 kJ/mol
* FC(=S)C1CCS1, ΔE = -27 kJ/mol
* FC1=C(S)CCS1, ΔE = -58 kJ/mol